CO[N+](=O)[O-] with 11 partners: lowest calculated barriers found (electronic energies, gas phase; reactants and products apart; closed-shell steps only; from a machine-learned potential)

barrier and reaction energy in kcal/mol
phosphaethene → CON1OCPO1   16.4 ± 0.5   -22.5 ± 0.5
methylborane → CBOC.O=[NH+][O-]   16.8 ± 0.5   -67.5 ± 0.5
hydrogen bromide → CO.O=[N+]([O-])Br   23.8 ± 0.5   -2.9 ± 0.5
vinyl alcohol → CON1OCC(O)O1   29.9 ± 0.6   -12.8 ± 0.6
nitrone → CON([O-])OC[N+](C)=O   30.0 ± 2.1   +26.4 ± 2.1
phosphoric acid → CO.O=[N+]([O-])OP(=O)(O)O   36.0 ± 0.7   +15.6 ± 0.7
aniline → CO.O=[N+]([O-])Nc1ccccc1   37.8 ± 0.8   -7.1 ± 0.8
hydrogen peroxide → CO.O=[N+]([O-])OO   38.0 ± 0.5   +0.9 ± 0.5
methanethiol → CO.CS[N+](=O)[O-]   38.1 ± 0.6   -17.6 ± 0.5
hydrogen sulfide → CO.O=[N+]([O-])S   40.2 ± 0.6   -10.2 ± 0.4
ethanol → CCO[N+](=O)[O-].CO   44.4 ± 0.6   0.0 ± 0.6